Calculated relative energies of isomers, kcal/mol (gas phase, no zero-point energy; best shapes found; machine-learned potential, ±0.6 kcal/mol)

isomer,energy
C/C(=N\OCN)C(C)S,0.0
C[C@@H](S)[C@@]1(C)NCON1,2.3
C/C(S)=C(/C)NOCN,14.2

---

isomer,energy
NC1=CCOC(S)C1,0.0
N[C@@]12CCO[C@@H](C1)S2,2.1
C=COCCC(N)=S,3.3
[NH2+]=C1CCOC([S-])C1,20.5

---

isomer,energy
CCC(=C\N)/N=N/C,0.0
C=N/N=C(\CC)CN,1.5
C=NN/C(=C/N)CC,8.3
[CH]NN/C(=C/N)CC,47.7

---

isomer,energy
NC1(F)COCC(=O)S1,0.0
N=C(F)COCC(O)=S,11.6
NC1(F)COC=C(O)S1,15.0
N=C(F)CO/C=C(/O)S,27.4
NC(F)(S)COC=C=O,36.4